Easiest reactions found, calculated (electronic energies, gas phase; reactants and products apart; closed-shell steps only)

Reactions of CC(C)=CC=O.O=CC1NCS1
→ CC(C)(/C=C\O)N1CSC1C=O: Ea = 62 ± 4 kJ/mol, ΔE = -44 ± 4 kJ/mol
Reactions of OCCC1(S)CC1
→ CCC(=S)CCO: Ea = 237 ± 2 kJ/mol, ΔE = -50 ± 2 kJ/mol
→ C=C(CS)CCO: Ea = 284 ± 9 kJ/mol, ΔE = -28 ± 2 kJ/mol
→ C=CC1(S)CC1.O: Ea = 294 ± 2 kJ/mol, ΔE = +48 ± 2 kJ/mol
→ CC/C(S)=C/CO: Ea = 300 ± 9 kJ/mol, ΔE = -34 ± 2 kJ/mol
→ OCCC1=CC1.S: Ea = 344 ± 9 kJ/mol, ΔE = +186 ± 2 kJ/mol
→ SC1CCOCC1: Ea = 357 ± 2 kJ/mol, ΔE = -80 ± 2 kJ/mol
→ CCO.S=C1CC1: Ea = 387 ± 2 kJ/mol, ΔE = +133 ± 2 kJ/mol
→ C=O.CC1(S)CC1: Ea = 390 ± 2 kJ/mol, ΔE = +76 ± 2 kJ/mol
Reactions of COC[C@](C)(O)[C@H](S)N(C)[SiH3]
→ COC/C(C)=C(\S)N(C)[SiH3].O: Ea = 287 ± 3 kJ/mol, ΔE = +51 ± 3 kJ/mol
→ CN([SiH3])C=S.COCC(C)O: Ea = 301 ± 3 kJ/mol, ΔE = +16 ± 3 kJ/mol
→ CC(=O)C(S)N(C)[SiH3].COC: Ea = 385 ± 3 kJ/mol, ΔE = +46 ± 3 kJ/mol
→ CO[C@](C)(O)C[C@H](S)N(C)[SiH3]: Ea = 403 ± 3 kJ/mol, ΔE = -28 ± 3 kJ/mol
Reactions of NOC(=O)C(Cl)(Br)N=S
→ NOC(=O)/C(Cl)=N\SBr: Ea = 144 ± 9 kJ/mol, ΔE = -129 ± 9 kJ/mol
→ NOC(=O)S/N=C(/Cl)Br: Ea = 209 ± 9 kJ/mol, ΔE = -113 ± 9 kJ/mol
Reactions of C=CSC(=O)Br.CC1CC(Br)=N1
→ CC1=NC(Br)(CCSC(=O)Br)C1: Ea = 132 ± 4 kJ/mol, ΔE = -133 ± 4 kJ/mol
→ CC1C=C(Br)N1CCSC(=O)Br: Ea = 172 ± 4 kJ/mol, ΔE = -53 ± 4 kJ/mol
→ C=CS[C@](O)(Br)N1C(Br)=C[C@@H]1C: Ea = 214 ± 4 kJ/mol, ΔE = +52 ± 4 kJ/mol
Reactions of CC(=S)OC1CC1(C)C
→ CC(=O)SCC=C(C)C: Ea = 199 ± 3 kJ/mol, ΔE = -83 ± 3 kJ/mol
→ CC(=S)C(C)(C)CC=O: Ea = 314 ± 3 kJ/mol, ΔE = -35 ± 3 kJ/mol
→ CC(=S)OC(C)=C(C)C: Ea = 325 ± 3 kJ/mol, ΔE = -37 ± 3 kJ/mol
→ C=C(C)C(C)OC(C)=S: Ea = 334 ± 3 kJ/mol, ΔE = -31 ± 3 kJ/mol
→ CC1(C)CC1=O.CC=S: Ea = 350 ± 3 kJ/mol, ΔE = +145 ± 3 kJ/mol